Computed activation energies (electronic energies, gas phase; ±0.7 kcal/mol)

# S=C(OC1C=C1)SN(Cl)Cl
1. O=C(SC1C=C1)SN(Cl)Cl; Ea = 21.6 kcal/mol  ([3,3] sigmatropic shift)
2. C1=CC=1.O=C(S)SN(Cl)Cl; Ea = 35.8 kcal/mol